Loss of methanol, calculated barrier and reaction energy (gas phase, electronic energies; products apart; closed-shell steps only; ±0.6 kcal/mol)

(barrier, reaction energy; kcal/mol)
CC[C@](C)(OC)[C@](F)(Cl)CN → C/C=C(\C)C(F)(Cl)CN.CO: 69, 14
COCC#CC=O → C=C=C=C=O.CO: 69, 16
COC(=O)CC(=O)C(O)P(C)C → CO.CP(C)C1OC(=O)CC1=O: 49, 13
CO/C(CC(C)S)=C(/C)S → CC(S)=C=CC(C)S.CO: 82, 31
CON1CC(=O)C1 → CO.O=C1C=NC1: 53, -15
CO[C@]1(PC)C[C@H]1C → CO.CPC1=CC1C: 79, 38